Ring closure (ring of 5), calculated (gas phase, electronic energies; from a machine-learned potential, ±0.7 kcal/mol)

barrier, reaction energy in kcal/mol
- NO/C(C=C=O)=C1/NO[SiH2]1 → NOC1=C2[SiH2]O[NH+]2C([O-])=C1: 2.8, -4.3
- N=C([O-])COc1ccccc1 → O=C1COC2(C=C[CH-]C=C2)N1: 21.6, 15.5
- C=C(O)C(=O)/C(=N\C)NC → C/[NH+]=C1/C([O-])=C(O)CN1C: 44.5, 2.2
- C#CC(F)C(=C)SN → [CH-]=C1[NH2+]SC(=C)C1F: 40.9, 36.7